Calculated relative energies of isomers, kcal/mol (gas phase, no zero-point energy; best shapes found; machine-learned potential)

isomer,energy
C=C(F)C(=O)C1=CSC1,0.0
C=C(F)C1=C(C=S)CO1,19.0 ± 0.7
C/C(F)=C1/OCC1=C=S,29.0 ± 0.7
FC1=C2OC[C@@]23S[C@H]3C1,33.1 ± 0.7
F[C@@]12C[C@@]13OCC3=CS2,39.1 ± 0.7

isomer,energy
CCSC(/C=C(\C)O)=N/N,0.0
CCS/C(=C/C(C)O)N=N,14.7 ± 0.7
C/C=C\C(=N/NO)SCC,39.2 ± 0.7
C/C=[S+]\C(=C\C(C)O)[N-]N,51.3 ± 2.1

isomer,energy
CC#CCC(C)Br,0.0
CC#CC(C)CBr,1.7 ± 0.5
C/C=C1/CC1CBr,8.7 ± 0.5

isomer,energy
CC1(CF)OCC(=N)SS1,0.0
N=C1COC(CF)(SS)C1,1.2 ± 0.7
NC1=COC(CF)(SS)C1,4.6 ± 0.7
CC(CF)(OCC#N)SS,7.0 ± 0.7
COC(CF)(CC#N)SS,7.2 ± 0.7
N=C(/C=C(/CF)SS)CO,11.1 ± 0.7
N=C(CO)C/C(=C/F)SS,11.4 ± 0.7
NC12COC(CF)(C1)S2=S,16.2 ± 0.7
N=C1COC(CF)([SH]=S)C1,21.9 ± 0.7
N=C(COS)CC(=S)CF,36.2 ± 0.7

isomer,energy
CC/C=C1\[SiH2]CC1=O,0.0
CCC#CC(=O)C[SiH3],19.5 ± 0.6
CCC#C/C(O)=C/[SiH3],27.3 ± 0.6
CC=C=C=C(O)C[SiH3],36.6 ± 0.6

isomer,energy
CCC1=C(C)C(NO)NN1,0.0
CCC1=[NH+][N-][C@@H](NO)[C@H]1C,13.8 ± 0.7
CC[C-]([NH+]=N)/C(C)=C\NO,22.5 ± 0.7